Calculated relative energies of isomers, kcal/mol (electronic energies, gas phase; best shapes found; from a machine-learned potential, ±0.6 kcal/mol)

| isomer | energy |
|---|---|
| C=C1BCC(=C)C1(C)O | 0 |
| C=CCBC(=C)C(C)=O | 4 |
| C=CBCC(=C)C(C)=O | 4 |
| C=C1BCC1(C)C(C)=O | 11 |
| C#CBC/C(C)=C(\C)O | 18 |
| B=C1CCC(=C)C1(C)O | 29 |

---

| isomer | energy |
|---|---|
| CBOC(OC)OCC#CC | 0 |
| C[BH2-]O/C(OCC#CC)=[O+]\C | 24 |
| C[BH2-][OH+]C1(OC)OC=C=C1C | 78 |